Lowest calculated barriers found (electronic energies, gas phase; relative to the pair in contact; products in contact; machine-learned potential, ±3 kJ/mol)

Reactant: C1CC(C2CS2)C1.C=[N+]([O-])[O-]
Product: O=[N+]([O-])CCC([S-])C1CCC1
Reaction energy: -114 kJ/mol
Barrier: 66 kJ/mol

Reactant: C1CC(C2CS2)C1.C=[N+]([O-])[O-]
Product: C=[N+]([O-])OC(C[S-])C1CCC1
Reaction energy: +10 kJ/mol
Barrier: 76 kJ/mol

Reactant: C1CC(C2CS2)C1.C=[N+]([O-])[O-]
Product: C=CC1CCC1.O=[N+]([O-])C[S-]
Reaction energy: -36 kJ/mol
Barrier: 110 kJ/mol

Reactant: C1CC(C2CS2)C1.C=[N+]([O-])[O-]
Product: O=[N+]([O-])CC(C[S-])C1CCC1
Reaction energy: -103 kJ/mol
Barrier: 151 kJ/mol

Reactant: C1CC(C2CS2)C1.C=[N+]([O-])[O-]
Product: C=[S+]C(CN([O-])[O-])C1CCC1
Reaction energy: +66 kJ/mol
Barrier: 222 kJ/mol

---

Reactant: C=[N+]([O-])[O-].N#CCCS
Product: C=[N+]([O-])O.N#CCC[S-]
Reaction energy: +2 kJ/mol
Barrier: 13 kJ/mol

Reactant: C=[N+]([O-])[O-].N#CCCS
Product: C[N+](=O)[O-].N#C[CH-]CS
Reaction energy: +72 kJ/mol
Barrier: 111 kJ/mol

Reactant: C=[N+]([O-])[O-].N#CCCS
Product: C=[N+]([O-])OCCS.[C-]#N
Reaction energy: +141 kJ/mol
Barrier: 225 kJ/mol

Reactant: C=[N+]([O-])[O-].N#CCCS
Product: C=N[O-].N#CCC[SH]=O
Reaction energy: +87 kJ/mol
Barrier: 293 kJ/mol

---

Reactant: C=CCC#N.C=[N+]([O-])[O-]
Product: C=C[CH-]C#N.C=[N+]([O-])O
Reaction energy: +36 kJ/mol
Barrier: 41 kJ/mol

Reactant: C=CCC#N.C=[N+]([O-])[O-]
Product: N#CCC([O-])CCN=O
Reaction energy: -96 kJ/mol
Barrier: 74 kJ/mol